Lowest calculated barriers found (gas phase, electronic energies; reactants and products apart; closed-shell steps only)

From CC(=O)c1cnco1

| product | barrier (kcal/mol) | reaction energy (kcal/mol) |
|---|---|---|
| [C-]#[N+]/C=C(\O)C(C)=O | 68.3 ± 0.6 | +27.0 ± 0.6 |
| CC(=O)c1c[nH+][c-]o1 | 78.4 ± 0.6 | +29.3 ± 0.6 |
| CC(=O)C1C#[N+][CH-]O1 | 81.9 ± 0.6 | +69.2 ± 0.6 |
| C=C=O.c1cocn1 | 85.6 ± 0.6 | +30.9 ± 0.6 |
| CC1N=CC(=C=O)O1 | 105.1 ± 0.6 | +32.8 ± 0.6 |


From CB(C)C(Br)(Br)C1CCC1

| product | barrier (kcal/mol) | reaction energy (kcal/mol) |
|---|---|---|
| Br.CB(C)C(Br)=C1CCC1 | 35.0 ± 0.7 | +14.9 ± 0.7 |
| CB(C)CCCC=C(Br)Br | 37.7 ± 0.7 | +2.1 ± 0.7 |
| CB(C)[C@H]1CC[C@H]1C(Br)Br | 88.9 ± 0.7 | +2.9 ± 0.7 |


From OC12C[BH-]3C1[S+]32

| product | barrier (kcal/mol) | reaction energy (kcal/mol) |
|---|---|---|
| C=C(O)C1BS1 | 9.4 ± 0.4 | -15.5 ± 0.4 |


From CC[C@H]1O[C@]1(F)CC

| product | barrier (kcal/mol) | reaction energy (kcal/mol) |
|---|---|---|
| CCC(=O)C(F)CC | 55.6 ± 0.6 | -17.4 ± 0.6 |
| C/C=C/C(O)(F)CC | 56.7 ± 0.6 | -13.5 ± 0.6 |
| C/C=C1\OC1CC.F | 63.1 ± 0.6 | +26.6 ± 0.6 |
| CCC(CC)C(=O)F | 65.1 ± 2.1 | -30.7 ± 0.6 |
| C/C=C(\F)C(O)CC | 66.4 ± 0.6 | -4.0 ± 0.6 |
| CC[C@@]1(F)OC[C@@H]1C | 73.8 ± 0.6 | -4.8 ± 0.6 |


From CC(=O)[O+]1CC1C(C)C

| product | barrier (kcal/mol) | reaction energy (kcal/mol) |
|---|---|---|
| CC1=[O+][C@H](C)[C@H](C)CO1 | 7.3 ± 0.4 | -41.9 ± 0.4 |
| CC1=[O+]CC(C(C)C)O1 | 25.8 ± 0.4 | -38.4 ± 0.4 |


From C#CCc1cnco1

| product | barrier (kcal/mol) | reaction energy (kcal/mol) |
|---|---|---|
| C1=CC2N=COC2=C1 | 69.2 ± 0.6 | -4.3 ± 0.6 |
| C1=CC1c1cnco1 | 73.9 ± 0.6 | +18.3 ± 0.6 |
| C#C[C@H]1[C@@H]2N=CO[C@H]12 | 75.0 ± 2.1 | +23.6 ± 0.6 |
| C#CC1N=CC(=C)O1 | 86.6 ± 0.6 | +18.3 ± 0.6 |
| C#C/C=C1/C=NCO1 | 90.8 ± 0.6 | +11.5 ± 0.6 |


From CC[C@H](P)[C@H](C)/C(F)=C(/N)O

| product | barrier (kcal/mol) | reaction energy (kcal/mol) |
|---|---|---|
| CC[C@H](P)[C@H](C)/C(F)=C(/[NH3+])[O-] | 40.6 ± 0.8 | +21.9 ± 0.8 |
| CC[C@H](P)[C@H](C)[C@@H](F)C(N)=O | 46.6 ± 0.8 | -27.2 ± 0.8 |
| CC[C@H](P)[C@H](C)C(F)=C=N.O | 63.1 ± 0.8 | +28.2 ± 0.8 |
| C.CCC(P)/C=C(/F)C(N)=O | 63.7 ± 0.8 | -9.2 ± 0.8 |


From O=CC1=CNC1.O=Cc1cnc[nH]1

| product | barrier (kcal/mol) | reaction energy (kcal/mol) |
|---|---|---|
| O=C[C@]1([C@@H](O)c2cnc[nH]2)C=NC1 | 28.5 ± 0.9 | -13.3 ± 0.9 |
| O=Cc1cnc(OC=C2CNC2)[nH]1 | 58.9 ± 0.9 | -7.0 ± 0.9 |